Computed reactions, easiest found (electronic energies, gas phase; products apart; closed-shell steps only; from a machine-learned potential)

CC(=O)C/C=C(/Oc1ccccc1)C1CC1

| product | barrier (eV) | reaction energy (eV) |
|---|---|---|
| CC1=CCC(Oc2ccccc2)(C2CC2)O1 | 2.88 ± 0.03 | -0.20 ± 0.03 |

C=C(C1CC1)C(C)(C)C

| product | barrier (eV) | reaction energy (eV) |
|---|---|---|
| C=C(/C=C/C)C(C)(C)C | 2.76 ± 0.09 | -0.39 ± 0.02 |
| C=C(C)C(=C)C(C)(C)C | 3.17 ± 0.09 | -0.31 ± 0.02 |
| C=C(C)C.C=CC1CC1 | 4.78 ± 0.02 | 0.98 ± 0.02 |
| C#CC1CC1.CC(C)C | 4.84 ± 0.02 | 1.54 ± 0.02 |